[1,5] hydrogen shift, calculated (gas phase, electronic energies; closed-shell steps only)

(barrier, reaction energy; eV)
CC(C)=C=C/C=C\N → CC(C)=C/C=C\C=N: 1.01 ± 0.02, -0.60 ± 0.02
NC(=S)C1=C(N)C1 → N=C1C/C1=C(\N)S: 1.02 ± 0.02, +0.64 ± 0.02
N=C=N/C=N/CN → N#C/N=C\NCN: 1.09 ± 0.02, -0.65 ± 0.02
C=C=C1CC(=C=O)SC1=S → C#CC1=C(S)SC(=C=O)C1: 1.46 ± 0.03, +0.33 ± 0.03
C=C(C)C(=N)/C=C(\N)[SiH2]C → C=C(C)/C(N)=C/C(=N)[SiH2]C: 1.48 ± 0.03, +0.03 ± 0.03
C1=NCCC2=C1SC2 → C1=NC=C2SCC2C1: 1.88 ± 0.03, -0.16 ± 0.02
C#C/N=C\C → C=C=NC=C: 2.11 ± 0.02, -0.37 ± 0.02
C/C(C#N)=C(/N)Br → CC(=C=N)C(=N)Br: 2.18 ± 0.02, +0.82 ± 0.02
C[C@H]1CC2=C(S[C@@H]1N)C2=O → C[C@H]1C=C2C(O)=C2S[C@@H]1N: 3.83 ± 0.03, +1.24 ± 0.03
CC(=O)C1=NC(C)CC1 → CC1=N/C(=C(\C)O)CC1: 3.86 ± 0.03, +0.25 ± 0.03